Lowest calculated barriers found (gas phase, no zero-point energy; relative to separate molecules; products apart, ions in contact; closed-shell steps only)

**BC(=C)C(C)=O.OCNP1CC1**

| product | barrier (kcal/mol) | reaction energy (kcal/mol) |
|---|---|---|
| BC(COCNP1CC1)C(C)=O | 27.5 ± 0.8 | -12.7 ± 0.8 |
| B/C(C)=C(\C)[O-].OC[NH+]=P1=CC1 | 59.9 ± 2.2 | 55.9 ± 2.2 |


**C[C@H](C#N)[C@H]1CCCCO1**

| product | barrier (kcal/mol) | reaction energy (kcal/mol) |
|---|---|---|
| C/C(C#N)=C/CCCCO | 66.6 ± 0.7 | 13.0 ± 0.7 |
| CC(C#N)/C=C/CCCO | 83.2 ± 0.7 | 16.4 ± 0.7 |
| CCCCC(=O)C(C)C#N | 92.4 ± 2.1 | -0.1 ± 0.7 |
| C[C@@H]1C(=N)[C@H]2CCCO[C@@H]12 | 105.0 ± 0.7 | 23.1 ± 0.7 |
| CCCCO/C=C(\C)C#N | 107.0 ± 0.7 | 17.2 ± 0.7 |


**ClC#CN1C=NO1**

| product | barrier (kcal/mol) | reaction energy (kcal/mol) |
|---|---|---|
| O=N/C=N/C#CCl | 11.1 ± 2.1 | -29.7 ± 2.1 |


**C#CN=C**

| product | barrier (kcal/mol) | reaction energy (kcal/mol) |
|---|---|---|
| C=CC#N | 55.5 ± 0.3 | -43.1 ± 0.3 |
| [CH]N=C=C | 74.0 ± 0.3 | 26.9 ± 0.3 |
| C#CC=N | 140.0 ± 0.5 | -9.3 ± 0.3 |


**C=CO[C@](C)(Cl)[C@H](C)NO**

| product | barrier (kcal/mol) | reaction energy (kcal/mol) |
|---|---|---|
| C=COC(=C)C(C)NO.Cl | 48.2 ± 0.7 | 17.6 ± 0.7 |
| C=CO/C(C)=C(\C)NO.Cl | 50.7 ± 0.7 | 16.8 ± 0.7 |
| C/C(Cl)=C(\C)NO.CC=O | 51.8 ± 0.7 | 7.4 ± 0.7 |
| C=C(Cl)C(C)NO.CC=O | 55.4 ± 0.7 | 7.3 ± 0.7 |
| C=COC(C)(Cl)C(C)=N.O | 59.2 ± 0.7 | -27.9 ± 0.7 |
| C/C(Cl)=C(\C)NO.C=CO | 70.6 ± 0.7 | 16.7 ± 0.7 |


**CC1(S)C=NC1.CC1C(O)=C1F**

| product | barrier (kcal/mol) | reaction energy (kcal/mol) |
|---|---|---|
| C[C@H]1[C@H](F)[C@@]1(O)[C@@H]1N=C[C@@]1(C)S | 30.1 ± 0.8 | -57.2 ± 0.8 |